Computed barriers and reaction energies (electronic energies, gas phase; products apart; from a machine-learned potential, ±0.6 kcal/mol)

CCC(/C=[C:1](\[OH:2])[Cl:3])[SiH2]O>>CCC(C=[C:1]=[O:2])[SiH2]O.[ClH:3]
broken C1-Cl3, O2-H4; formed Cl3-H4
barrier 51 kcal/mol, ΔE +13 kcal/mol

C[CH2:1][CH:2](/C=C(/Cl)[OH:3])[SiH2]O>>C[CH3:1].O[SiH2]/[CH:2]=C/C(Cl)=[O:3]
broken C1-C2, O3-H4; formed C1-H4
barrier 65 kcal/mol, ΔE +5 kcal/mol

CCC([SiH2][OH:3])/[CH:1]=[C:2](\O)Cl>>CC[C@H]1[SiH2][O:3][C@@:2](O)(Cl)[CH2:1]1
broken O3-H4; formed C1-H4, C2-O3
barrier 66 kcal/mol, ΔE -13 kcal/mol

CCC([SiH2][OH:3])/[CH:1]=[C:2](\O)Cl>>CC[C@H]1[SiH2][O:3][C@:2](O)(Cl)[CH2:1]1
broken O3-H4; formed C1-H4, C2-O3
barrier 66 kcal/mol, ΔE -14 kcal/mol

CC(C)[C:4]#[C:3]C=[C:2]=C[CH3:1]>>CC(C)/[CH:4]=[C:3]1C=[C:2]\1C=[CH2:1]
broken C1-H5; formed C2-C3, C4-H5
barrier 54 kcal/mol, ΔE +10 kcal/mol

CC(C#C[CH:3]=[C:2]=[CH:1]C)[CH3:4]>>CC(C#C[C:3]#[CH:2])[CH2:4][CH2:1]C
broken C1-C2, C3-H5, C4-H6; formed C1-C4, C1-H6, C2-H5
barrier 108 kcal/mol, ΔE 0 kcal/mol